Loss of hydrogen sulfide: 6 computed examples (gas phase, electronic energies; products apart; closed-shell steps only)

(barrier, reaction energy; kJ/mol)
CC#CC(O)(S)Cl | CC#CC(=O)Cl.S | 187 ± 2 | 2 ± 2
CSCNC(F)S | CSC/N=C\F.S | 209 ± 2 | 61 ± 2
CCC1=CC(C)(S)C1 | C/C=C1/C=C(C)C1.S | 240 ± 3 | 82 ± 2
CC[SiH2]C(N)S | CC/[SiH]=C/N.S | 263 ± 2 | 171 ± 2
CCC(C)(C)S | CC=C(C)C.S | 276 ± 2 | 83 ± 2
CCC1=CC(C)(S)C1 | CCC1=CC(C)=C1.S | 287 ± 9 | 228 ± 2